Computed reactions and their energies (electronic energies, gas phase; reactants and products apart; closed-shell steps only; from a machine-learned potential)

# C/N=C(\C)C(C)(C)N=O
→ C=C=NC.CC(C)=NO: reaction energy 57 ± 3 kJ/mol
→ C=NC(=C)C(C)(C)N=O.[H][H]: reaction energy 158 ± 3 kJ/mol
→ C=C(C)/C(C)=N/C.N=O: reaction energy 112 ± 9 kJ/mol


# CN/C(N)=C/N=C(C)C
→ CNC(=N)/C=N\C(C)C: reaction energy 15 ± 3 kJ/mol
→ C[N-]/C([NH3+])=C/N=C(C)C: reaction energy 140 ± 3 kJ/mol


# C=C1NCCC(=C=S)O1
→ O=C1CSC#CCCN1: reaction energy -60 ± 3 kJ/mol
→ S=C1C[C@]23NCC[C@]12O3: reaction energy 63 ± 3 kJ/mol
→ C=C=NCCC(=O)C=S: reaction energy -6 ± 3 kJ/mol
→ C=C=NCCC(O)=C=S: reaction energy 57 ± 3 kJ/mol
→ C=C1NCCC(=O)C1=S: reaction energy -110 ± 3 kJ/mol


# CC/N=N/C(C)C(=C=N)OC
→ C=O.CC/N=N/C(C)C#CN: reaction energy 73 ± 3 kJ/mol
→ CC/N=N/[C@H](C)[C@@]1(OC)C=N1: reaction energy 30 ± 3 kJ/mol
→ C/C=N/NC(C)C(=C=N)OC: reaction energy -12 ± 3 kJ/mol


# CC(C)(Cl)CP.O=CCC#CF
→ CC#CF.CC(C)(Cl)CPC=O: reaction energy -16 ± 4 kJ/mol


# CC1CC(F)=C(NF)O1
→ CC1CC(F)(F)C(=N)O1: reaction energy -291 ± 3 kJ/mol
→ C[C@H]1C[C@@]1(F)C(=O)NF: reaction energy -29 ± 3 kJ/mol